[1,2] hydrogen shift, calculated reaction energy and barrier (electronic energies, gas phase; closed-shell steps only; from a machine-learned potential)

reaction energy, barrier in kcal/mol
CCC(=O)C=C=N[SiH](O)N=O>>CCC(=O)C=C=N/[Si](O)=[NH+]/[O-]  10 ± 2  47 ± 2
C=C1N=[NH+]C(C)=C([S-])O1>>C=C1NN=C(C)C(=S)O1  -12 ± 1  51 ± 1
C=C/C(=N\O)C(C)C>>C=C/C(=[NH+]\[O-])C(C)C  9 ± 1  57 ± 1
CCC1(S)N=NCO1>>CCC1(S)[N-][NH+]=CO1  21 ± 1  61 ± 1
F/C=C\C1CS1>>F/C=C\[C-]1C[SH+]1  60 ± 1  67 ± 1
CC(C)(C)C1=NCCC1F>>CC(C)(C)C1=[NH+][CH-]CC1F  35 ± 1  75 ± 1
O=NC1=CN=C=C1>>O=NC1=C=[NH+][C-]=C1  31 ± 2  77 ± 2
C=NN(C)C(Br)/C(N)=N\N>>[CH]NN(C)C(Br)/C(N)=N\N  42 ± 1  83 ± 1
C=NC1OC(C)=C(F)B1C>>[CH]NC1[O+]=C(C)C(F)=[B-]1C  38 ± 1  84 ± 1
CC[C@@H](O)[C@]1(C)[C@H](C)N2C[C@@H]21>>CCC(O)C1(C)[C-](C)[NH+]2CC21  57 ± 1  92 ± 1